Retro-[2+2] cycloaddition, calculated (electronic energies, gas phase; products apart; closed-shell steps only; machine-learned potential)

(barrier, reaction energy; kcal/mol)
- O=C1CC2NC(=S)N12 → N=C=S.O=C1CC=N1: 39 ± 1, +7 ± 1
- CCC1(Cl)CCS1 → C=C(Cl)CC.C=S: 53 ± 2, +31 ± 1
- O=C1N[C@@H]2C[C@]12O → N=C=O.OC1=CC1: 64 ± 1, +25 ± 1
- CCC1(Cl)CCS1 → C=C.CCC(=S)Cl: 69 ± 2, +26 ± 1
- N#COC(=O)C1CCO1 → C=CC(=O)OC#N.C=O: 56 ± 2, +6 ± 1
- Cl[BH2-]C(CCl)=[N+]1CCC1 → C=C.C=[N+]=C([BH2-]Cl)CCl: 73 ± 2, +30 ± 1